Calculated reactions, lowest barriers found (gas phase, electronic energies; products apart; closed-shell steps only)

Start: O=C1CC(c2ccc(C(F)(F)F)cc2)C(=O)O1
- O=C1CC(c2ccc(C(F)(F)F)cc2)=C(O)O1: activation energy 338 ± 5 kJ/mol, reaction energy 59 ± 5 kJ/mol  ([1,3] hydrogen shift)
Start: NCC1CC(=O)OC1=O
- O=C1CC(C(=O)O)CN1: activation energy 126 ± 3 kJ/mol, reaction energy -39 ± 3 kJ/mol
- O=C1O[C@@]2(O)C[C@@H]1CN2: activation energy 238 ± 3 kJ/mol, reaction energy 49 ± 3 kJ/mol
- NCC(=C=O)CC(=O)O: activation energy 281 ± 3 kJ/mol, reaction energy 111 ± 3 kJ/mol
- NCC1=C(O)OC(=O)C1: activation energy 346 ± 3 kJ/mol, reaction energy 77 ± 3 kJ/mol  ([1,3] hydrogen shift)
Start: CC(=O)C1CC(=O)OC1=O
- C=C=O.O=C1CC=C(O)O1: activation energy 253 ± 2 kJ/mol, reaction energy 206 ± 2 kJ/mol  (loss of ketene)
- CC(=O)C(=C=O)CC(=O)O: activation energy 300 ± 2 kJ/mol, reaction energy 71 ± 2 kJ/mol
- CC(=O)C1=C(O)OC(=O)C1: activation energy 310 ± 2 kJ/mol, reaction energy 31 ± 2 kJ/mol  ([1,3] hydrogen shift)
Start: O=C1C[C@@H]([C@H]2CO2)C(=O)O1
- O=C1C/C(=C/CO)C(=O)O1: activation energy 234 ± 2 kJ/mol, reaction energy -51 ± 2 kJ/mol
- O=C=C[C@H](C(=O)O)[C@H]1CO1: activation energy 279 ± 2 kJ/mol, reaction energy 107 ± 2 kJ/mol
- O=C=C(CC(=O)O)C1CO1: activation energy 294 ± 2 kJ/mol, reaction energy 102 ± 2 kJ/mol
- O=C1CC(C2CO2)=C(O)O1: activation energy 332 ± 2 kJ/mol, reaction energy 72 ± 2 kJ/mol  ([1,3] hydrogen shift)
- O=C1OC(O)=C[C@H]1[C@H]1CO1: activation energy 335 ± 2 kJ/mol, reaction energy 92 ± 2 kJ/mol  ([1,3] hydrogen shift)
- O=C1O[C@]2(O)C[C@H]1[C@@H]1O[C@@H]12: activation energy 399 ± 2 kJ/mol, reaction energy 75 ± 2 kJ/mol
Start: C=CC1CC(=O)OC1=O
- C=C1OCC=CC(=O)O1: activation energy 262 ± 2 kJ/mol, reaction energy 145 ± 2 kJ/mol  ([3,3] sigmatropic shift)
- C=CC(C=C=O)C(=O)O: activation energy 280 ± 2 kJ/mol, reaction energy 100 ± 2 kJ/mol
- O=C1CC2=CCOC2O1: activation energy 329 ± 8 kJ/mol, reaction energy 77 ± 2 kJ/mol
- C=CC1=C(O)OC(=O)C1: activation energy 334 ± 2 kJ/mol, reaction energy 59 ± 2 kJ/mol  ([1,3] hydrogen shift)
- C=CC1C=C(O)OC1=O: activation energy 336 ± 2 kJ/mol, reaction energy 87 ± 2 kJ/mol  ([1,3] hydrogen shift)
- O=C1C[C@@H]2C=C[C@]2(O)O1: activation energy 374 ± 2 kJ/mol, reaction energy 103 ± 2 kJ/mol
Start: O=C1CC(Br)C(=O)O1
- Br.O=C1C=CC(=O)O1: activation energy 252 ± 2 kJ/mol, reaction energy 63 ± 2 kJ/mol  (loss of hydrogen bromide)
- O=C=CC(Br)C(=O)O: activation energy 270 ± 2 kJ/mol, reaction energy 93 ± 2 kJ/mol
- O=C1CC(C(=O)Br)O1: activation energy 287 ± 2 kJ/mol, reaction energy 89 ± 2 kJ/mol
- O=C=C(Br)CC(=O)O: activation energy 296 ± 2 kJ/mol, reaction energy 111 ± 2 kJ/mol
- C=CC(=O)OC(=O)Br: activation energy 321 ± 2 kJ/mol, reaction energy 93 ± 2 kJ/mol
- O=C1OC(O)=CC1Br: activation energy 330 ± 2 kJ/mol, reaction energy 80 ± 2 kJ/mol  ([1,3] hydrogen shift)
- O=C1CC(Br)=C(O)O1: activation energy 338 ± 2 kJ/mol, reaction energy 81 ± 2 kJ/mol  ([1,3] hydrogen shift)
- O=C1OC(=O)C1CBr: activation energy 374 ± 3 kJ/mol, reaction energy 62 ± 2 kJ/mol